Calculated reactions, lowest barriers found (gas phase, no zero-point energy; relative to separate molecules; ±0.8 kcal/mol)

From C=CC(F)(F)F.CP(O)CO
→ CP(O)COCCC(F)(F)F: Ea = 50.9 kcal/mol; ΔE -17.5 kcal/mol
→ CP(CO)OCCC(F)(F)F: Ea = 52.8 kcal/mol; ΔE -16.6 kcal/mol
→ CC(OP(C)CO)C(F)(F)F: Ea = 55.6 kcal/mol; ΔE -16.9 kcal/mol